Lowest calculated barriers found (gas phase, electronic energies; reactants and products apart)

CC(=O)OCC#N.CCO
  CCOC(C)=O.N#CCO   activation energy 35.3 ± 0.7 kcal/mol, ΔE = -2.4 ± 0.7 kcal/mol
  CCOC(=N)COC(C)=O   activation energy 51.7 ± 0.7 kcal/mol, ΔE = -17.4 ± 0.7 kcal/mol
  CC(=O)CCO.N#CCO   activation energy 74.7 ± 0.7 kcal/mol, ΔE = 8.7 ± 0.7 kcal/mol

---

CPC(=N)N(C)CN
  C/P=C(/N)N(C)CN   activation energy 42.4 ± 0.6 kcal/mol, ΔE = 6.0 ± 0.6 kcal/mol
  CNCN.CPC#N   activation energy 60.8 ± 0.6 kcal/mol, ΔE = 10.4 ± 0.6 kcal/mol
  C=N.CNC(=N)PC   activation energy 65.9 ± 0.6 kcal/mol, ΔE = 19.4 ± 0.6 kcal/mol
  CN(CN)C1NP1C   activation energy 66.9 ± 2.1 kcal/mol, ΔE = 12.3 ± 0.6 kcal/mol
  CN(C#N)CN.CP   activation energy 88.5 ± 0.6 kcal/mol, ΔE = 18.0 ± 0.6 kcal/mol

---

NCCOCS.O=CC(=S)N=O
  NCC(OCS)[SH+]/C(C=O)=N/[O-]   activation energy 22.6 ± 2.2 kcal/mol, ΔE = -6.7 ± 2.2 kcal/mol
  O=NC(=S)C(O)NCCOCS   activation energy 24.7 ± 2.2 kcal/mol, ΔE = -14.9 ± 2.2 kcal/mol
  NC(COCS)[SH+]/C(C=O)=N/[O-]   activation energy 25.3 ± 2.2 kcal/mol, ΔE = -7.0 ± 2.2 kcal/mol
  O=C/C(=N\[O-])[SH+]NCCOCS   activation energy 39.1 ± 2.2 kcal/mol, ΔE = 4.5 ± 2.2 kcal/mol

---

N#CCOC(F)(F)F.[SiH4]
  FC(F)(F)OC/C=N/[SiH3]   activation energy 50.9 ± 0.6 kcal/mol, ΔE = -25.2 ± 0.6 kcal/mol
  CC#N.FC(F)(F)O[SiH3]   activation energy 74.2 ± 0.6 kcal/mol, ΔE = -48.1 ± 0.6 kcal/mol
  FC(F)F.N#CCO[SiH3]   activation energy 84.1 ± 0.7 kcal/mol, ΔE = -27.8 ± 0.6 kcal/mol